Calculated relative energies of isomers, kcal/mol (electronic energies, gas phase; best shapes found; from a machine-learned potential, ±0.5 kcal/mol)

CCCNC(=O)C=C=S  0
O=C=C1NCCCC1S  12
CCCNC(=O)C#CS  17
OC1=C=C(S)CCCN1  28

---

Cc1ccc(CF)cc1  0
CC1C=CC(=CF)C=C1  27
FCC1=C[C@H]2C[C@H]2C=C1  37

---

C=C1CC=C=CC(=O)C1  0
CC1=CC(=O)C=C=CC1  1
C=C(C)CC#CC=C=O  10
C=C(C)C=C=C=CC=O  10
CC12CC(=O)C=C=C1C2  30
C=C(C)C=C=C1C=C1O  52

---

OC1(Br)N=N1  0
OC1=NN1Br  25
ON1N=C1Br  43

---

CC1C=CC=C(C=O)S1  0
CC1=CC=CC(C=O)S1  3
CC1(C=O)C=CC=CS1  4
CC(=S)C1C=CC=CO1  19
CC(=S)/C=C\C=C/C=O  21
C[C@H]1C=C[C@@H]2C(=O)[C@@H]2S1  28

---

N=C/C=C(\N)CO  0
N=C1COCC1N  6
C=NCC(=N)CO  14
N=C(CO)C1CN1  21
N/C(=C/O)C1CN1  25
C=[NH+][CH-]C(=N)CO  33
N/C(CO)=C1\CN1  39
N=C(CO)C1[CH-][NH2+]1  73